Isomers by computed energy, kcal/mol (gas phase, electronic energies; best shapes found; ±0.7 kcal/mol)

| isomer | energy |
|---|---|
| C=C(C)NC(=O)/N=C\OO | 0 |
| C=C(C)NC1(O)N=COO1 | 7 |
| C=C(C)/N=C(O)\N=C/OO | 19 |

| isomer | energy |
|---|---|
| CC(=O)CS(=O)(=O)Cl | 0 |
| O=S(=O)(Cl)/C=C/CO | 16 |
| O=S(=O)(Cl)/C=C\CO | 20 |
| O=S(=O)(Cl)CC1CO1 | 26 |
| O=S(O)(Cl)=CC1CO1 | 69 |

| isomer | energy |
|---|---|
| C=C1C[C@@](N)(Br)[C@@H](F)CO1 | 0 |
| C#CC[C@@](N)(Br)[C@@H](F)CO | 26 |
| C=C=C[C@@](N)(Br)[C@@H](F)CO | 26 |

| isomer | energy |
|---|---|
| CCC(=O)/C(Cl)=C(\C)CC | 0 |
| C=C(CC)C(Cl)C(=O)CC | 3 |
| C=C(CC)/C(Cl)=C(\O)CC | 10 |
| C/C=C(O)\C(Cl)=C(\C)CC | 11 |
| CCC1=C(Cl)C(O)(CC)C1 | 16 |